Computed reactions, easiest found (electronic energies, gas phase; products apart, ions in contact; closed-shell steps only)

N#C[C@]12CC[C@H]1NC[C@@H]2O
1. N#C[C@@]1([C@@H](O)CN)C=CC1; activation energy 301 ± 3 kJ/mol   ΔE 72 ± 3 kJ/mol
2. N#C[C@@]12C=CN[C@@H]1CC2.O; activation energy 329 ± 3 kJ/mol   ΔE 38 ± 3 kJ/mol
3. CN[C@@H]1CC[C@]1(C#N)C=O; activation energy 370 ± 3 kJ/mol   ΔE 41 ± 3 kJ/mol
4. CC[C@@]1(C#N)C=NC[C@@H]1O; activation energy 377 ± 3 kJ/mol   ΔE -32 ± 3 kJ/mol
5. N#C[C@@H]1CC[C@H]1NCC=O; activation energy 380 ± 3 kJ/mol   ΔE 39 ± 3 kJ/mol

* * *

FC=C=C1CCN1NBr
1. FCC#CCC/N=N\Br; activation energy 151 ± 3 kJ/mol   ΔE -87 ± 3 kJ/mol
2. F/C=C(/NBr)C1=NCC1; activation energy 228 ± 9 kJ/mol   ΔE -118 ± 3 kJ/mol
3. C=C.FC=C=C=NNBr; activation energy 239 ± 3 kJ/mol   ΔE 119 ± 3 kJ/mol
4. C#CC1=CCN1NBr.F; activation energy 260 ± 3 kJ/mol   ΔE 65 ± 3 kJ/mol

* * *

C[C@H]1OCC(=O)[C@@H]1N=N
1. CC1C=C(O)CO1.N#N; activation energy 56 ± 3 kJ/mol   ΔE -180 ± 3 kJ/mol
2. C[C@H]1OC=C([O-])[C@@H]1N=[NH2+]; activation energy 189 ± 3 kJ/mol   ΔE 123 ± 9 kJ/mol
3. CC1OCC(=O)/C1=N\N; activation energy 222 ± 3 kJ/mol   ΔE -41 ± 3 kJ/mol
4. C=COCC(=O)/C=N/N; activation energy 225 ± 3 kJ/mol   ΔE 49 ± 3 kJ/mol
5. CC1[OH+]CC([O-])=C1N=N; activation energy 269 ± 3 kJ/mol   ΔE 212 ± 3 kJ/mol
6. C/C=C(\N=N)C(=O)CO; activation energy 276 ± 3 kJ/mol   ΔE 35 ± 3 kJ/mol
7. CC1OCC(O)=C1N=N; activation energy 334 ± 3 kJ/mol   ΔE 6 ± 3 kJ/mol

* * *

C[C@H](N)[C@](Br)(/C=C/N)ON
1. CC(N)/C(Br)=C/CN.N=O; activation energy 218 ± 3 kJ/mol   ΔE 143 ± 3 kJ/mol
2. CC(N)/C(Br)=C/C=[NH2+].N[O-]; activation energy 244 ± 9 kJ/mol   ΔE 178 ± 9 kJ/mol